Reactions found by calculation (gas phase, no zero-point energy; products apart)

CO/C(=[CH:1]/OC)[O:2][CH:3](C)[CH3:4] → COC([CH2:1]OC)=[O:2].C[CH:3]=[CH2:4] (loss of propene): broken O2–C3, C4–H5; formed C1–H5; Ea = 152 ± 2 kJ/mol, reaction energy -44 ± 2 kJ/mol

CO/C=C(/OC)[O:1][CH:2](C)[CH3:3] → CO/C=C(/OC)[OH:1].C[CH:2]=[CH2:3] (loss of propene): broken O1–C2, C3–H4; formed O1–H4; Ea = 245 ± 2 kJ/mol, reaction energy +75 ± 2 kJ/mol

CO/C(=[CH:1]/OC)[O:2][CH:3](C)C → COC([CH:1](OC)[CH:3](C)C)=[O:2] ([1,3] shift of a group): broken O2–C3; formed C1–C3; Ea = 288 ± 9 kJ/mol, reaction energy -160 ± 2 kJ/mol

O[CH:2]([BH2:1])/[C:3](F)=[CH:4]\O → O[C@@H:4]1[BH2-:1][C@:3]1(F)[CH:2]=[OH+] (rearrangement): broken B1–C2; formed B1–C3, B1–C4; Ea = 47 ± 2 kJ/mol, reaction energy +1 ± 2 kJ/mol

O/C=[C:3](/F)[CH:2](O)[BH2:1] → O/C=[C:3](/F)[BH2-:1][CH:2]=[OH+] ([1,2] shift of a group): broken C2–C3; formed B1–C3; Ea = 58 ± 2 kJ/mol, reaction energy +55 ± 2 kJ/mol

F/C(=C/[OH:4])[CH:2]([BH2:1])[OH:3] → F/C(C=[O:4])=[CH:2]/[BH2-:1][OH2+:3] (rearrangement): broken C2–O3, O4–H5; formed B1–O3, O3–H5; Ea = 130 ± 2 kJ/mol, reaction energy -101 ± 2 kJ/mol

OC([BH2:1])/[C:2](F)=[CH:3]\O → O[C@H]1[BH:1][C@@:2]1(F)[CH2:3]O (rearrangement): broken B1–H4; formed B1–C2, C3–H4; Ea = 149 ± 2 kJ/mol, reaction energy +96 ± 2 kJ/mol

B[CH:1](O)/C(F)=C\[OH:2] → B/[C:1](O)=C(/F)C=[O:2].[H:3][H:4] (loss of hydrogen): broken C1–H3, O2–H4; formed H3–H4; Ea = 258 ± 2 kJ/mol, reaction energy +71 ± 2 kJ/mol